[R]C1C=N1 (ring opening): calculated barriers for 7 substituents R (gas phase, no zero-point energy; closed-shell steps only; lowest routes found)

R = difluoromethyl: FC(F)C1C=N1 → C#[N+][CH-]C(F)F

barrier, reaction energy (kcal/mol)
acetamido: 50.4 ± 0.5, +13.8 ± 0.5
fluoromethyl: 51.3 ± 0.4, +10.3 ± 0.3
vinyl: 51.3 ± 2.0, +6.6 ± 0.3
cyclobutyl: 52.7 ± 0.5, +9.9 ± 0.5
aminomethyl: 53.3 ± 0.3, +11.2 ± 0.3
difluoromethyl: 53.4 ± 0.4, +11.3 ± 0.4
methoxycarbonyl: 56.7 ± 2.1, +7.7 ± 0.5